Lowest calculated barriers found (gas phase, electronic energies; products apart; from a machine-learned potential, ±0.02 eV)

OC1=NOC=N[SiH2]1
- O=C1NOC=N[SiH2]1: barrier 1.65 eV, reaction energy +0.06 eV
- OC1=N[SiH2]N=CO1: barrier 1.71 eV, reaction energy -2.56 eV
- [C-]#[N+][SiH2]/C(O)=N\O: barrier 2.43 eV, reaction energy +0.45 eV

---

CC1=CC1N(C)CO
- C=O.CNC1C=C1C: barrier 1.60 eV, reaction energy +0.87 eV
- C/N=C/O.CC1=CC1: barrier 2.04 eV, reaction energy +0.29 eV
- C/N=C/O.CC1C=C1: barrier 2.18 eV, reaction energy +0.44 eV
- C=C1C=C1.CNCO: barrier 2.35 eV, reaction energy +1.30 eV